Isomers by computed energy, kJ/mol (electronic energies, gas phase; best shapes found; machine-learned potential, ±2 kJ/mol)

C=C(Cl)/C(=C/C)CN  0
CC1CC(Cl)=C1CN  18
C[C@H]1C[C@H](Cl)[C@]12CN2  54
CC1C/C1=C(\Cl)CN  64